Lowest calculated barriers found (gas phase, no zero-point energy; reactants and products apart; closed-shell steps only; from a machine-learned potential)

C=CC1(CN)BC1
  C/C=C1\BC1.C=N   Ea = 2.26 ± 0.02 eV, ΔE +1.17 ± 0.02 eV

* * *

O=N[C@@]1(Br)C(=S)[C@H]2N[C@@H]1N2
  O/N=C(/Br)C(=S)C1N=CN1   Ea = 1.02 ± 0.03 eV, ΔE -0.67 ± 0.03 eV
  O=NNC1NC=C(Br)C1=S   Ea = 1.43 ± 0.03 eV, ΔE -1.83 ± 0.03 eV
  O=N[C@]1(Br)[C@H]2N[C@@H]3N2[C@@]31S   Ea = 2.79 ± 0.03 eV, ΔE +0.71 ± 0.03 eV

* * *

C=C1NN(C)C(=S)C1(C)S
  C=C1NN(C)[C@@]2(S)S[C@@]12C   Ea = 1.21 ± 0.03 eV, ΔE +0.60 ± 0.03 eV
  C=C1N[NH+](C)C2([S-])SC12C   Ea = 1.65 ± 0.03 eV, ΔE +1.32 ± 0.03 eV
  C/N=C1\SCC(=N)C1(C)S   Ea = 2.38 ± 0.09 eV, ΔE -0.85 ± 0.03 eV  ([3,3] sigmatropic shift)
  C=NC(=S)C(C)(S)C(C)=N   Ea = 2.73 ± 0.03 eV, ΔE +0.01 ± 0.03 eV

* * *

C=NC(C)=O.CC1(O)C=CO1
  CC1=NC[C@@H]2[C@H](O1)O[C@@]2(C)O   Ea = 0.49 ± 0.03 eV, ΔE -1.94 ± 0.03 eV  ([4+2] cycloaddition)
  CC1=NC[C@@H]2O[C@@](C)(O)[C@@H]2O1   Ea = 0.99 ± 0.03 eV, ΔE -1.69 ± 0.03 eV  ([4+2] cycloaddition)
  CC(=O)NCOC1(C)C=CO1   Ea = 1.50 ± 0.03 eV, ΔE -1.14 ± 0.03 eV  (addition)
  C/C(O)=N/CCC1(O)C=CO1   Ea = 1.98 ± 0.03 eV, ΔE -0.82 ± 0.03 eV  (addition)

* * *

CC=C=CN(C)C
  C=C/[C-]=C\[NH+](C)C   Ea = 2.61 ± 0.02 eV, ΔE +2.07 ± 0.02 eV  ([1,5] hydrogen shift)
  C/C=C(C)\C=N\C   Ea = 3.38 ± 0.02 eV, ΔE -1.17 ± 0.02 eV  ([1,3] shift of a group)

* * *

C/C=C/N=C/C.CN1OC1(F)S
  C/C=N/C(S)CC.C=NC(=O)F   Ea = 1.47 ± 0.04 eV, ΔE -2.61 ± 0.04 eV